Calculated relative energies of isomers, kcal/mol (gas phase, electronic energies; best shapes found; machine-learned potential)

COCNC(Cl)CN  0
CONCC(Cl)CN  31 ± 1
CONC[C-](Cl)C[NH3+]  92 ± 1

CC1CC[SiH2]O1  0
C1CC[SiH2]OC1  1 ± 1
CC(=O)CC[SiH3]  32 ± 1
[SiH3]OCC1CC1  34 ± 1
O=CCCC[SiH3]  39 ± 1
OC/C=C/C[SiH3]  49 ± 1
OC/C=C\C[SiH3]  50 ± 1
OCC1([SiH3])CC1  55 ± 1
[SiH3]CCC1CO1  61 ± 1

O=C(O)/C=C\CN=C=S  0
O=C(O)/C=C/CN=C=S  0
C=CC1SC(=N)OC1=O  5 ± 1
C=CC(SC#N)C(=O)O  7 ± 1

C=C1CCCC1N  0
C=CC/C(C)=C/N  12 ± 1
C[C@@H]1C[C@]1(C)C=N  14 ± 1
C[C@@H]1C[C@H]1CC=N  17 ± 1
C[C@]12C[C@H]1C[C@@H]2N  26 ± 1
C=C1CC1C[CH-][NH3+]  96 ± 1

C/C=C1/C(=S)CC1Cl  0
C/C=C1/C(S)=CC1Cl  7 ± 1
C/C=C\C(Cl)C=C=S  7 ± 1
CC=C=C(S)/C=C/Cl  15 ± 1
CC(Cl)C1=C(S)C=C1  42 ± 1

C=CC(=O)C(C)(O)[SiH3]  0
CC1=C(O)C(C)([SiH3])O1  24 ± 1
C=C=C(O)C(C)(O)[SiH3]  28 ± 1
CC1=C([O-])C(C)([SiH3])[OH+]1  63 ± 1

C#C[C@]1(O)N(S)[C@@]1(C)C=N  0
C=C=C(O)C(C)(C=N)N=S  4 ± 2
C#C[C@]1(O)[C@H](N)[C@@]1(C)N=S  10 ± 2

OC/C=C/C(F)F  0
FC(F)CC1CO1  8 ± 1
OCC1[C@H](F)[C@H]1F  19 ± 1

C=CC(=N)C(=C)F  0
C=C(F)C1=CCN1  16 ± 1
C/C(F)=C1/C=CN1  18 ± 1
FC1=C2NCC2C1  51 ± 1

CC1=C(C)C(N)(N)C[SiH2]C1  0
C=C1C(N)(N)C[SiH2]C1(C)C  4 ± 1
C=C(C)C(=C)C(N)(N)C[SiH3]  25 ± 1